Easiest reactions found, calculated (gas phase, electronic energies; reactants and products apart; closed-shell steps only; machine-learned potential)

product, barrier, reaction energy (kcal/mol)

From C#C[C@]12C[C@@]1(F)S2
C#CC(=C)C(F)=S	22.3 ± 2.1	-38.8 ± 0.5
C#CC(=S)C(=C)F	23.2 ± 0.5	-33.3 ± 0.5
FC12CC1=C=CS2	54.0 ± 0.5	+15.6 ± 0.5  ([1,3] shift of a group)

From C1NN2CC2O1.C[C@H](F)[C@@H]1CS1
C[C@H](F)[C@H](C[S-])C[C@@H]1N=[NH+]CO1	67.0 ± 2.2	-18.1 ± 0.8
C[C@H](F)[C@@H]1CSN2C[C@H]1OCN2	72.7 ± 2.2	-42.0 ± 0.8

From C=C(C=S)CN
NCC1=CSC1	33.3 ± 0.4	+5.0 ± 0.4  (ring closure (ring of 4))
C=C1CNC1S	44.3 ± 0.4	+14.9 ± 0.4
C=C=CS.C=N	52.6 ± 0.5	+41.3 ± 0.4
C=C1CNSC1	65.0 ± 0.4	-0.8 ± 0.4

From CC/C(F)=C(\CCl)C1CS1
CC/C(F)=C(\CCl)CC=S	50.1 ± 0.7	+1.1 ± 0.7
CCC(F)/C(=C\C=S)CCl	76.6 ± 2.1	+0.1 ± 0.7

From C=C(F)C(=C)C(C)Cl
CC(Cl)C1=C(F)CC1	43.5 ± 0.6	+6.7 ± 0.6  (ring closure (ring of 4))
C=CC(=C)C(=C)F.Cl	53.9 ± 0.6	+18.9 ± 0.6  (loss of hydrogen chloride)
C=C(F)[C@]1(C)C[C@H]1Cl	74.6 ± 2.1	+9.2 ± 0.6
C#CC(=C)C(C)Cl.F	75.9 ± 0.6	+26.8 ± 0.6  (loss of hydrogen fluoride)
C=C=C(C)F.C=CCl	77.1 ± 0.6	+43.5 ± 0.6

From C=C1CC1[SiH3].CC1NC1(F)F
C[C@H]1N([C@]2(C)C[C@H]2[SiH3])C1(F)F	54.0 ± 0.8	-30.1 ± 0.8  (addition)
C[C@H]1N(C[C@H]2C[C@H]2[SiH3])C1(F)F	58.8 ± 0.8	-28.7 ± 0.8  (addition)
C[C@H]1N(C[C@H]2C[C@@H]2[SiH3])C1(F)F	61.5 ± 0.8	-29.8 ± 0.8  (addition)
C[C@H]1N(C[C@@H]2C[C@@H]2[SiH3])C1(F)F	77.2 ± 0.8	-28.9 ± 0.8  (addition)